Calculated relative energies of isomers, kcal/mol (electronic energies, gas phase; best shapes found)

COC1CC=C(N)C1=O  0.0
CO[C@H]1C=C[C@H](N)C1=O  13.1 ± 0.6
COC1=CC[C@@]2(N)O[C@@H]12  29.8 ± 0.6
CO[C@@H]1C(=O)[C@]2(N)C[C@H]12  33.2 ± 0.6
CO/C=C\CC(N)=C=O  36.3 ± 0.6

---

CCCC(=O)/C=C\CO  0.0
CCCC(=O)/C=C/OC  3.4 ± 0.4
CCCC(O)/C=C\C=O  4.5 ± 0.4
CCC/C(O)=C/C1CO1  17.4 ± 0.4

---

C=N[C@@H](C)[C@@H](S)C(=O)CO  0.0
CNC(C)C(=S)C(=O)CO  3.1 ± 0.7
CN[C@@H](C)[C@]1(CO)SC1=O  6.7 ± 0.7
CN/C(C)=C1/SC1(O)CO  14.2 ± 0.7

---

CCCc1cnc(NN)o1  0.0
CCCc1c[nH]/c(=N/N)o1  10.6 ± 0.7
CCCC(=O)CN=C=NN  24.8 ± 0.7